Calculated reaction energies (gas phase, electronic energies; products apart; closed-shell steps only)

Start: CC(CCCO)C(=O)N=[N+]=[N-]
* CC(CCCO)N=C=O.N#N, energy change -2.41 ± 0.03 eV  (loss of nitrogen)
* CC(=C=O)CCCO.[N-]=[N+]=N, energy change 1.58 ± 0.03 eV
* CC(CCCO)/N=N\N=C=O, energy change 0.66 ± 0.03 eV  ([1,4] shift of a group)
* C=O.CCC(C)C(=O)N=[N+]=[N-], energy change 0.76 ± 0.03 eV  (loss of formaldehyde)
Start: CC(CCCN)ON=O
* CC(=O)CCCN.N=O, energy change 0.31 ± 0.09 eV
* C=CCCCN.O=NO, energy change 0.88 ± 0.03 eV
* CN=O.NCCCC=O, energy change 0.49 ± 0.03 eV
* C[C@H](O)C[C@H](CN)N=O, energy change -0.31 ± 0.03 eV
* C=CCC(C)ON=O.N, energy change 0.63 ± 0.03 eV  (loss of ammonia)
* C=N.CCC(C)ON=O, energy change 0.91 ± 0.03 eV